Calculated reactions, lowest barriers found (gas phase, electronic energies; relative to separate molecules; products apart, ions in contact; closed-shell steps only; from a machine-learned potential)

Reactant: C#CC(C)/C(O)=C/C
Product: C=C=CC.CC=C=O
Barrier: 2.11 ± 0.02 eV
Reaction energy: 0.77 ± 0.01 eV

Reactant: C#CC(C)/C(O)=C/C
Product: C=C[C@@]1(O)C(=C)[C@H]1C
Barrier: 2.42 ± 0.01 eV
Reaction energy: 0.45 ± 0.01 eV

Reactant: C#CC(C)/C(O)=C/C
Product: C#CC(C)C(=O)CC
Barrier: 2.84 ± 0.01 eV
Reaction energy: -0.45 ± 0.01 eV

Reactant: NC[C@@H]1O[C@@H]1OF
Product: F.N/C=C/OC=O
Barrier: 0.97 ± 0.02 eV
Reaction energy: -4.03 ± 0.02 eV

Reactant: NC[C@@H]1O[C@@H]1OF
Product: NCC(F)OC=O
Barrier: 1.00 ± 0.09 eV
Reaction energy: -4.77 ± 0.02 eV

Reactant: NC[C@@H]1O[C@@H]1OF
Product: C1NO[C@H]2O[C@@H]12.F
Barrier: 1.42 ± 0.10 eV
Reaction energy: -1.83 ± 0.02 eV

Reactant: NC[C@@H]1O[C@@H]1OF
Product: N/C=C/C(O)OF
Barrier: 2.42 ± 0.02 eV
Reaction energy: -0.90 ± 0.02 eV

Reactant: CCSC#CO
Product: C=C.OC=C=S
Barrier: 1.88 ± 0.02 eV
Reaction energy: 0.58 ± 0.02 eV

Reactant: CCSC#CO
Product: CC[S+]=C=C[O-]
Barrier: 2.41 ± 0.02 eV
Reaction energy: 0.36 ± 0.02 eV

Reactant: CCSC#CO
Product: C/C=[S+]\[C-]=C\O
Barrier: 2.56 ± 0.02 eV
Reaction energy: 0.89 ± 0.02 eV

Reactant: COC(N)([O-])Cc1ccc(C#N)cc1
Product: COC(=O)CC1=C[CH-]C(C#N)=CC1N
Barrier: 1.56 ± 0.05 eV
Reaction energy: 0.64 ± 0.04 eV

Reactant: COCO/C(N)=C\C=[N+](C)C
Product: C=O.CO/C(N)=C\C=[N+](C)C
Barrier: 3.22 ± 0.03 eV
Reaction energy: 0.41 ± 0.03 eV

Reactant: N=c1[nH]ccn1SC=O
Product: N=C1N=CC(OC=S)N1
Barrier: 1.43 ± 0.09 eV
Reaction energy: 0.12 ± 0.03 eV

Reactant: N=c1[nH]ccn1SC=O
Product: N=C1N=CCN1.O=C=S
Barrier: 1.58 ± 0.09 eV
Reaction energy: -0.87 ± 0.03 eV

Reactant: N=c1[nH]ccn1SC=O
Product: Nc1nccn1SC=O
Barrier: 2.17 ± 0.03 eV
Reaction energy: -0.42 ± 0.03 eV

Reactant: N=c1[nH]ccn1SC=O
Product: N=C1[N-]CC=[N+]1SC=O
Barrier: 2.83 ± 0.03 eV
Reaction energy: 1.60 ± 0.03 eV

Reactant: N=c1[nH]ccn1SC=O
Product: O=CSN1C=CN2NC21
Barrier: 3.46 ± 0.09 eV
Reaction energy: 2.34 ± 0.03 eV

Reactant: N=c1[nH]ccn1SC=O
Product: N=C=NC/C=N/SC=O
Barrier: 4.09 ± 0.03 eV
Reaction energy: 0.85 ± 0.03 eV

Reactant: C/C=C/C(C)C.C=C(C)O[SiH3]
Product: C=CC(C(C)C)C(C)(C)O[SiH3]
Barrier: 2.16 ± 0.03 eV
Reaction energy: -0.69 ± 0.03 eV

Reactant: C/C=C/C(C)C.C=C(C)O[SiH3]
Product: C=C(C)O[SiH2]C(C)CC(C)C
Barrier: 3.55 ± 0.04 eV
Reaction energy: -1.19 ± 0.03 eV

Reactant: C/C=C/C(C)C.C=C(C)O[SiH3]
Product: C/C=C(/C(C)C)C(C)(C)O[SiH3]
Barrier: 3.91 ± 0.04 eV
Reaction energy: -0.71 ± 0.03 eV

Reactant: CNC1=C(SC)OCCC1
Product: C.C/N=C1\CCCOC1=S
Barrier: 2.46 ± 0.09 eV
Reaction energy: 0.47 ± 0.03 eV

Reactant: CNC1=C(SC)OCCC1
Product: C/N=C1\CCCOC1(C)S
Barrier: 2.75 ± 0.03 eV
Reaction energy: -0.17 ± 0.03 eV